Isomers, calculated energies in kcal/mol (electronic energies, gas phase; best shapes found)

CN(CC(F)F)N=O < CN(N=O)C(F)CF < C/N=N/OCC(F)F
0.0, 7.1 ± 0.6, 7.8 ± 0.6

NOC1=N[C@@H](C=O)C[C@@H]1Br < NOC1=NC=CCC1(O)Br < NOC1=NC=C(O)CC1Br < NOC1=NCC(O)C=C1Br < NOC1=N[C@@H]2O[C@@H]2C[C@H]1Br < NOC1=C(Br)CC(O)C=N1 < NOC1=N[C@@H]2[C@H](O)[C@@H]2[C@@H]1Br < C=N/C(ON)=C(/Br)CC=O < C/C(Br)=C(\N=C/C=O)ON
0.0, 1.2 ± 0.7, 1.5 ± 0.7, 8.4 ± 0.7, 16.5 ± 0.7, 17.8 ± 0.7, 20.2 ± 0.7, 29.6 ± 0.7, 30.2 ± 0.7

C=CC(S)=C=C(CF)OC < CO/C=C/C(S)=C=CCF < COCCC(=S)C#CCF < COC/C=C1/S/C1=C/CF < COC/C=C(/S)C#CCF < COCCC(S)=C=C=CF
0.0, 0.2 ± 0.7, 3.0 ± 0.7, 3.7 ± 0.7, 5.3 ± 0.7, 12.5 ± 0.7

CN(CN)N=O < C/N=N/OCN < CO/N=N/CN
0.0, 3.3 ± 0.4, 9.6 ± 0.4

C=CC(=O)CC(O)O < C=C/C(O)=C/C(O)O < OC1=CCC1C(O)O
0.0, 7.7 ± 0.3, 15.8 ± 0.3

C[C@@H]1[C@](Br)(C=O)[C@]1(C)N < C/C=C1\CONC1(C)Br < C=C1NOC[C@@H](Br)[C@H]1C < C[C@@H]1[C@]2(Br)CON[C@]12C
0.0, 23.6 ± 0.7, 24.4 ± 0.7, 34.4 ± 0.7

CC(C)(C)C(C)(C)Br < CC(Br)CC(C)(C)C < CC(CBr)C(C)(C)C
0.0, 1.2 ± 0.6, 2.6 ± 0.6

C=C1CCC(OC(C)(C)C)=[NH+]1 < C#CCCC(=[NH2+])OC(C)(C)C < C#CCCC(=[NH2+])OCC(C)C
0.0, 29.1 ± 0.8, 32.7 ± 0.8

CC1CSN=C1C(=S)S < SC12CCCSN=C1S2 < SC1(S)CC2CSN=C21 < C=C1CC(S)(S)C1N=S
0.0, 24.0 ± 0.6, 27.4 ± 0.6, 60.2 ± 2.1

CC(=O)CN(C)N=O < CN(CCC=O)N=O < CN(/C=C/CO)N=O < CN(CC1CO1)N=O < C/N=N/OCC1CO1 < CN1CC1OCN=O
0.0, 7.4 ± 0.6, 15.4 ± 0.6, 27.9 ± 0.6, 35.5 ± 0.6, 44.6 ± 0.6